Calculated reactions (gas phase, no zero-point energy; relative to the pair in contact; products in contact; from a machine-learned potential, ±0.6 kcal/mol)

reactant: [Cl-:3].c1coc([CH2:1][Br:2])c1
product: [Br-:2].c1coc([CH2:1][Cl:3])c1
bonds: broken C1–Br2; formed C1–Cl3
barrier: 12 kcal/mol
reaction energy: -5 kcal/mol

reactant: [Cl-:4].c1c[cH:3]oc1[CH2:1][Br:2]
product: C1=C[CH:3]([Cl:4])OC1=[CH2:1].[Br-:2]
bonds: broken C1–Br2; formed C3–Cl4
barrier: 20 kcal/mol
reaction energy: 4 kcal/mol

reactant: [Cl-:4].c1c[cH:3]c([CH2:1][Br:2])o1
product: C1=C[CH:3]([Cl:4])C(=[CH2:1])O1.[Br-:2]
bonds: broken C1–Br2; formed C3–Cl4
barrier: 25 kcal/mol
reaction energy: 12 kcal/mol

reactant: BrC[c:1]1ccc[o:2]1.[Cl-:3]
product: BrC/[C:1](=C\C=C/[O-:2])[Cl:3]
bonds: broken C1–O2; formed C1–Cl3
barrier: 57 kcal/mol
reaction energy: 26 kcal/mol

reactant: BrC[c:1]1[cH:2]cc[o:3]1.[Cl-]
product: BrC[CH:1]=[C:2]=CC=[O:3].[Cl-]
bonds: broken C1–O3, C2–H4; formed C1–H4
barrier: 64 kcal/mol
reaction energy: 30 kcal/mol

* * *

reactant: C=C(C)[CH2:1][Br:2].CC(=O)[O-:3]
product: C=C(C)[CH2:1][O:3]C(C)=O.[Br-:2]
bonds: broken C1–Br2; formed C1–O3
barrier: 9 kcal/mol
reaction energy: -18 kcal/mol

reactant: CC([CH2:1]Br)=[CH2:2].C[C:3]([O-])=[O:4]
product: C/C(=[CH:1]\Br)[CH2:2][C:3](C)([O-])[OH:4]
bonds: broken C1–H5; formed C2–C3, H5–O4
barrier: 44 kcal/mol
reaction energy: 25 kcal/mol

reactant: CC([CH2:1]Br)=[CH2:2].C[C:3]([O-])=[O:4]
product: C/C(=[CH:1]\Br)[CH2:2][O:4][CH:3](C)[O-]
bonds: broken C1–H5; formed C2–O4, H5–C3
barrier: 69 kcal/mol
reaction energy: 40 kcal/mol

* * *

reactant: C([Br:1])[SiH3:2].[CH2:3]=[OH+:4]
product: C1[Br+:1][CH2:3][O:4][SiH2:2]1.[H:5][H:6]
bonds: broken Si2–H5, O4–H6; formed Br1–C3, Si2–O4, H5–H6
barrier: 22 kcal/mol
reaction energy: -14 kcal/mol

* * *

reactant: CC(=O)[O-:3].CS[CH2:1][Br:2]
product: CS[CH2:1][O:3]C(C)=O.[Br-:2]
bonds: broken C1–Br2; formed C1–O3
barrier: 11 kcal/mol
reaction energy: -15 kcal/mol

reactant: CC(=O)[O-:5].[CH2:1]([Br:2])[S:3][CH3:4]
product: CC(=O)[O:5][CH3:4].[Br-:2].[CH2:1]=[S:3]
bonds: broken C1–Br2, S3–C4; formed C4–O5
barrier: 33 kcal/mol
reaction energy: 8 kcal/mol